Calculated reaction energies (gas phase, electronic energies; products apart; closed-shell steps only; ±0.6 kcal/mol)

OC[C@]1(O)C[C@H]1CCS
- O=C(CO)CCCCS: energy change -20.7 kcal/mol
- O.O/C=C1/CC1CCS: energy change 22.7 kcal/mol
- O.OCC1=CC1CCS: energy change 40.1 kcal/mol
- C=S.C[C@@H]1C[C@@]1(O)CO: energy change 27.6 kcal/mol